Reactions found by calculation (gas phase, electronic energies; reactants and products apart; closed-shell steps only; from a machine-learned potential, ±0.7 kcal/mol)

C1CS[B:4]([CH3:3])C1.NC1([C:2]#[N:1])NN1>>NC1(/[C:2](=[N:1]/[B:4]2CCCS2)[CH3:3])NN1
broken C3–B4; formed N1–B4, C2–C3
activation energy 40.5 kcal/mol   reaction energy -28.8 kcal/mol

C=C[C:1](CN)([CH:2]=O)[NH:3][O:4]C>>C=C[C:1](CN)=[NH:3].C[O:4][CH:2]=O
broken C1–C2, N3–O4; formed C2–O4
activation energy 48.8 kcal/mol   reaction energy -35.7 kcal/mol

CON[C:2](C=O)(C=[CH2:1])[CH2:3][NH2:4]>>CON/[C:2](C=O)=C/[CH3:1].[CH2:3]=[NH:4]
broken C2–C3, N4–H5; formed C1–H5
activation energy 51.7 kcal/mol   reaction energy +18.5 kcal/mol

CONC(C=O)(C[NH2:3])[CH:2]=[CH2:1]>>CON[C@]1(C=O)C[NH:3][C@H:2]1[CH3:1]
broken N3–H4; formed C1–H4, C2–N3
activation energy 75.4 kcal/mol   reaction energy +5.9 kcal/mol